Isomers by computed energy, kcal/mol (gas phase, electronic energies; best shapes found; ±0.7 kcal/mol)

NCNC(=S)NCC(=O)O < NCNC1(S)NCC(=O)O1 < NC/N=C(/S)NCC(=O)O < NCN/C(S)=N\CC(=O)O < NC[NH2+]/C([S-])=N/CC(=O)O < NCNC(=S)NC=C(O)O < NC/N=C(\[S-])[NH2+]CC(=O)O < [NH3+]C/N=C(/[S-])NCC(=O)O < NCNC1(S)NC=C(O)O1
0.0, 17.5, 18.3, 21.0, 24.5, 26.1, 28.9, 45.2, 46.5